Computed reactions, easiest found (gas phase, no zero-point energy; reactants and products apart; closed-shell steps only; machine-learned potential)

reactant: O=C1C(=S)C2=C1C2
product: C=C1C(=S)C1=C=O
barrier: 54 ± 2 kJ/mol
reaction energy: -199 ± 3 kJ/mol

reactant: O=C1C(=S)C2=C1C2
product: O=C=C1CC1=C=S
barrier: 86 ± 3 kJ/mol
reaction energy: -175 ± 2 kJ/mol

reactant: O=C1C(=S)C2=C1C2
product: O=C=C1CC12[C]S2
barrier: 143 ± 2 kJ/mol
reaction energy: -14 ± 2 kJ/mol

reactant: O=C1C(=S)C2=C1C2
product: O=C=C(S)C1=C=C1
barrier: 231 ± 4 kJ/mol
reaction energy: -94 ± 2 kJ/mol

reactant: CC(N)C(=S)S.OCn1[nH]occo1
product: C[C@H](N)C(=S)S[C@H]1CONN(CO)O1
barrier: 123 ± 4 kJ/mol
reaction energy: -85 ± 4 kJ/mol

reactant: CC1(Cl)CCN1P
product: C=C1CCN1P.Cl
barrier: 107 ± 2 kJ/mol
reaction energy: 88 ± 2 kJ/mol

reactant: CC1(Cl)CCN1P
product: CC1=CCN1P.Cl
barrier: 126 ± 2 kJ/mol
reaction energy: 110 ± 2 kJ/mol

reactant: CC1(Cl)CCN1P
product: CC1=NCC1.PCl
barrier: 141 ± 2 kJ/mol
reaction energy: 57 ± 2 kJ/mol

reactant: CC1(Cl)CCN1P
product: C=C(C)Cl.C=NP
barrier: 243 ± 9 kJ/mol
reaction energy: 106 ± 2 kJ/mol

reactant: CC1(Cl)CCN1P
product: C/C(CCCl)=N\P
barrier: 257 ± 2 kJ/mol
reaction energy: -27 ± 2 kJ/mol

reactant: CC1(Cl)CCN1P
product: C=C(Cl)CCNP
barrier: 304 ± 2 kJ/mol
reaction energy: 5 ± 2 kJ/mol

reactant: C[C@H]1C[C@@H](Br)P(Cl)C1=S
product: CC1=C(S)P(Cl)C(Br)C1
barrier: 220 ± 3 kJ/mol
reaction energy: -23 ± 3 kJ/mol

reactant: C[C@H]1C[C@@H](Br)P(Cl)C1=S
product: Br.CC1C=CP(Cl)C1=S
barrier: 221 ± 3 kJ/mol
reaction energy: 74 ± 3 kJ/mol

reactant: C[C@H]1C[C@@H](Br)P(Cl)C1=S
product: CC1CC(Br)=PC1=S.Cl
barrier: 249 ± 3 kJ/mol
reaction energy: 123 ± 3 kJ/mol

reactant: C[C@H]1C[C@@H](Br)P(Cl)C1=S
product: CC(/C=C/Br)/C(S)=P/Cl
barrier: 265 ± 9 kJ/mol
reaction energy: 77 ± 3 kJ/mol

reactant: C[C@H]1C[C@@H](Br)P(Cl)C1=S
product: C=CCC(Br)P(Cl)C=S
barrier: 287 ± 3 kJ/mol
reaction energy: 100 ± 3 kJ/mol

reactant: CS/C(N)=C1/OCCN1C
product: C[SH+]/C([NH-])=C1/OCCN1C
barrier: 284 ± 3 kJ/mol
reaction energy: 263 ± 3 kJ/mol

reactant: CC(C)/C(C=S)=C/O
product: CC(C)C1=CSC1O
barrier: 181 ± 2 kJ/mol
reaction energy: 55 ± 2 kJ/mol

reactant: C/[S+]=C(\C)OC(C)=O
product: CC(=O)[S+](C)C(C)=O
barrier: 82 ± 2 kJ/mol
reaction energy: 45 ± 2 kJ/mol

reactant: C=C(O)CC(S)Br
product: C=C(C)O.S=CBr
barrier: 145 ± 2 kJ/mol
reaction energy: 90 ± 2 kJ/mol

reactant: C=C(O)CC(S)Br
product: CC(=O)CC(S)Br
barrier: 153 ± 2 kJ/mol
reaction energy: -46 ± 2 kJ/mol

reactant: C=C(O)CC(S)Br
product: Br.C=C(O)CC=S
barrier: 162 ± 2 kJ/mol
reaction energy: 77 ± 2 kJ/mol

reactant: C=C(O)CC(S)Br
product: C[C@]1(O)C[C@@H](Br)S1
barrier: 178 ± 2 kJ/mol
reaction energy: -12 ± 2 kJ/mol

reactant: C=C(O)CC(S)Br
product: Br.C=C(O)/C=C/S
barrier: 189 ± 2 kJ/mol
reaction energy: 63 ± 2 kJ/mol

reactant: C=C(O)CC(S)Br
product: C=C(O)/C=C/Br.S
barrier: 316 ± 9 kJ/mol
reaction energy: 77 ± 2 kJ/mol

reactant: C=C(O)CC(S)Br
product: C=C=O.CC(S)Br
barrier: 393 ± 2 kJ/mol
reaction energy: 66 ± 2 kJ/mol